Calculated reactions, lowest barriers found (electronic energies, gas phase; relative to separate molecules; products apart, ions in contact; closed-shell steps only; from a machine-learned potential)

From CNC(C)(F)N=C(C)C
- C/N=C(\C)N=C(C)C.F: barrier 116 ± 3 kJ/mol, ΔE = 46 ± 3 kJ/mol
- C/C(F)=N/C(C)C.C=N: barrier 186 ± 3 kJ/mol, ΔE = 79 ± 3 kJ/mol

---

From CC(C)(O)/C(=N/O)C(=O)Cl
- CC(C)=C(N=O)C(=O)Cl.O: barrier 323 ± 3 kJ/mol, ΔE = 103 ± 3 kJ/mol
- C.CC(=O)/C(=N/O)C(=O)Cl: barrier 414 ± 3 kJ/mol, ΔE = 41 ± 3 kJ/mol

---

From C=NC(C)(Cl)SC
- CS/C(C)=N/CCl: barrier 117 ± 2 kJ/mol, ΔE = -26 ± 2 kJ/mol
- C=NC(=C)SC.Cl: barrier 125 ± 2 kJ/mol, ΔE = 79 ± 2 kJ/mol
- C/N=C(/C)Cl.C=S: barrier 169 ± 2 kJ/mol, ΔE = 81 ± 2 kJ/mol
- C/N=C(\C)Cl.C=S: barrier 192 ± 2 kJ/mol, ΔE = 105 ± 2 kJ/mol
- CC1=NC[S+]1C.[Cl-]: barrier 203 ± 2 kJ/mol, ΔE = 157 ± 2 kJ/mol
- CSC1(C)C=N1.Cl: barrier 264 ± 2 kJ/mol, ΔE = 147 ± 2 kJ/mol

---

From CC1(C)NCSC1(C)O
- CC(=O)C(C)(C)NCS: barrier 180 ± 3 kJ/mol, ΔE = 33 ± 3 kJ/mol
- C=NC(C)(C)C(C)(O)S: barrier 211 ± 3 kJ/mol, ΔE = 81 ± 3 kJ/mol
- C=C(C)C(C)(O)SCN: barrier 337 ± 3 kJ/mol, ΔE = 86 ± 3 kJ/mol
- CC(O)=S.CC1(C)CN1: barrier 360 ± 3 kJ/mol, ΔE = 139 ± 3 kJ/mol
- CC(=O)SCNC(C)C: barrier 361 ± 3 kJ/mol, ΔE = 3 ± 3 kJ/mol

---

From C=N[C@@H](N)C(=O)[C@H](S)[NH2+][O-]
- C=NC(N)/C(O)=C\S.N=O: barrier 159 ± 3 kJ/mol, ΔE = 79 ± 3 kJ/mol

---

From C=C(/C(C)=N\C)C(C)(C)CC
- C=N/C(C)=C(\C)C(C)(C)CC: barrier 168 ± 3 kJ/mol, ΔE = 22 ± 3 kJ/mol
- C/N=C(/C)C1CCCC1(C)C: barrier 434 ± 3 kJ/mol, ΔE = -64 ± 3 kJ/mol

---

From BrC1=CNO1.CC1=C(O)SC(=O)O1
- C[C@@H]1OC(=O)S[C@@]1(O)[C@@]1(Br)C=NO1: barrier 97 ± 4 kJ/mol, ΔE = -164 ± 4 kJ/mol
- BrC1=CNO1.CC1OC(=O)SC1=O: barrier 103 ± 4 kJ/mol, ΔE = -72 ± 4 kJ/mol
- CC1=C(O)SC(O)(N2C=C(Br)O2)O1: barrier 172 ± 4 kJ/mol, ΔE = 4 ± 4 kJ/mol

---

From CS[C@@H](N)[C@@H](C)CN
- CC(C=N)CN.CS: barrier 204 ± 2 kJ/mol, ΔE = 80 ± 2 kJ/mol
- C=S.CC(CN)CN: barrier 291 ± 9 kJ/mol, ΔE = 119 ± 2 kJ/mol
- CS/C=C(\C)CN.N: barrier 317 ± 2 kJ/mol, ΔE = 58 ± 2 kJ/mol